Isomers, calculated energies in kcal/mol (electronic energies, gas phase; best shapes found; ±0.7 kcal/mol)

CC/C=C(/B(C)C)C(=O)F ≈ CB(C)C1=CCCC1(O)F < CCC=C=C(F)OB(C)C < C/C=C\C(B(C)C)=C(/O)F < C=C/C(B(C)C)=C(/F)OC
0, 0, 15, 16, 33